Calculated reactions, lowest barriers found (gas phase, no zero-point energy; products apart; closed-shell steps only)

{
 "reactant": "CCOC(C)(F)C(C)=O",
 "reactions_kj_mol": [
  {
   "product": "C=C(OCC)C(C)=O.F",
   "barrier": 214,
   "reaction_energy": 67,
   "error": 3,
   "type": "loss of hydrogen fluoride"
  },
  {
   "product": "C/C(O)=C(/C)F.CC=O",
   "barrier": 268,
   "reaction_energy": 103,
   "error": 3,
   "type": "loss of acetaldehyde"
  },
  {
   "product": "C/C(O)=C(\\C)F.CC=O",
   "barrier": 273,
   "reaction_energy": 90,
   "error": 3,
   "type": "loss of acetaldehyde"
  },
  {
   "product": "C=C.CC(=O)C(C)(O)F",
   "barrier": 280,
   "reaction_energy": 62,
   "error": 3,
   "type": "loss of ethylene"
  },
  {
   "product": "C=C(O)C(C)(F)OCC",
   "barrier": 296,
   "reaction_energy": 43,
   "error": 3,
   "type": "[1,3] hydrogen shift"
  }
 ]
}

{
 "reactant": "CCC1(C)CCCN=C1C",
 "reactions_kj_mol": [
  {
   "product": "C=C1NCCCC1(C)CC",
   "barrier": 270,
   "reaction_energy": 21,
   "error": 3,
   "type": "[1,3] hydrogen shift"
  },
  {
   "product": "C=CC/N=C(/C)C(C)CC",
   "barrier": 405,
   "reaction_energy": 99,
   "error": 9
  },
  {
   "product": "CC/C=N\\C(C)=C(/C)CC",
   "barrier": 493,
   "reaction_energy": 80,
   "error": 3
  }
 ]
}

{
 "reactant": "NC1=CC12CC=N2",
 "reactions_kj_mol": [
  {
   "product": "C=C/N=C1C=C/1N",
   "barrier": 123,
   "reaction_energy": -38,
   "error": 2,
   "type": "ring opening"
  },
  {
   "product": "N=CCC1=CC1=N",
   "barrier": 154,
   "reaction_energy": -34,
   "error": 2
  },
  {
   "product": "N=C=CC1=NCC1",
   "barrier": 196,
   "reaction_energy": -113,
   "error": 2
  },
  {
   "product": "C=C(N)C1=NC=C1",
   "barrier": 268,
   "reaction_energy": -2,
   "error": 2
  },
  {
   "product": "N=C/C=C1\\CC=N1",
   "barrier": 331,
   "reaction_energy": -122,
   "error": 2
  },
  {
   "product": "N=C=CC1CC=N1",
   "barrier": 336,
   "reaction_energy": -82,
   "error": 2
  }
 ]
}

{
 "reactant": "CC[C@@]1(Br)CC[C@H]1S",
 "reactions_kj_mol": [
  {
   "product": "Br.C/C=C1\\CCC1S",
   "barrier": 202,
   "reaction_energy": 96,
   "error": 3,
   "type": "loss of hydrogen bromide"
  },
  {
   "product": "Br.CCC1=C(S)CC1",
   "barrier": 208,
   "reaction_energy": 94,
   "error": 2,
   "type": "loss of hydrogen bromide"
  },
  {
   "product": "Br.CCC1=CCC1S",
   "barrier": 209,
   "reaction_energy": 103,
   "error": 2,
   "type": "loss of hydrogen bromide"
  },
  {
   "product": "CCC(Br)CCC=S",
   "barrier": 288,
   "reaction_energy": -7,
   "error": 2
  },
  {
   "product": "C=C.CC/C(Br)=C\\S",
   "barrier": 289,
   "reaction_energy": 109,
   "error": 9,
   "type": "retro-[2+2] cycloaddition"
  },
  {
   "product": "CCC(Br)(C=S)CC",
   "barrier": 294,
   "reaction_energy": -7,
   "error": 2
  }
 ]
}

{
 "reactant": "C=CC(Br)(CN)N=C",
 "reactions_kj_mol": [
  {
   "product": "C=C/C(Br)=N/C.C=N",
   "barrier": 199,
   "reaction_energy": 75,
   "error": 2
  },
  {
   "product": "C=N.C=N/C(Br)=C/C",
   "barrier": 206,
   "reaction_energy": 111,
   "error": 2
  },
  {
   "product": "C#N.C/C=C(\\Br)CN",
   "barrier": 212,
   "reaction_energy": 15,
   "error": 2,
   "type": "loss of hydrogen cyanide"
  },
  {
   "product": "C#C.C/N=C(\\Br)CN",
   "barrier": 284,
   "reaction_energy": 143,
   "error": 2,
   "type": "loss of acetylene"
  },
  {
   "product": "C=NC1(Br)CCNC1",
   "barrier": 410,
   "reaction_energy": -44,
   "error": 2
  }
 ]
}

{
 "reactant": "CC(N)(O)P",
 "reactions_kj_mol": [
  {
   "product": "CC(=O)P.N",
   "barrier": 171,
   "reaction_energy": 28,
   "error": 2,
   "type": "loss of ammonia"
  },
  {
   "product": "CC(N)=P.O",
   "barrier": 206,
   "reaction_energy": 26,
   "error": 2,
   "type": "loss of water"
  },
  {
   "product": "CC(=N)P.O",
   "barrier": 228,
   "reaction_energy": 45,
   "error": 2,
   "type": "loss of water"
  }
 ]
}